Isomers, calculated energies in kcal/mol (gas phase, no zero-point energy; best shapes found)

isomer,energy
O=C1C=COC1,0.0
O=CC1=COC1,32.7 ± 0.2
O=C=C1COC1,40.6 ± 0.2

isomer,energy
C/N=C/C(C)=C=CCCl,0.0
CN/C=C(/C)C#CCCl,4.0 ± 0.6
CC1=C=C(CCl)CNC1,14.2 ± 0.6
CNCC(C)=C=C=CCl,20.4 ± 0.6

isomer,energy
OC1(Br)C=CCC1,0.0
O[C@H]1C=CC[C@H]1Br,4.2 ± 0.5
Br[C@]12CCC[C@H]1O2,13.3 ± 0.5

isomer,energy
CC(CN)C(=O)S,0.0
CC(CN)C(O)=S,1.2 ± 0.5
C/C(CN)=C(/O)S,12.7 ± 0.5
C[C@H]1CN[C@@]1(O)S,20.1 ± 0.5